Computed activation energies (gas phase, electronic energies; closed-shell steps only; from a machine-learned potential)

reaction, barrier (kcal/mol)
C[C@@]1(O)CC[C@H]1CS>>CCC(CS)C(C)=O,76 ± 1
C[C@@]1(O)CC[C@H]1CS>>C=S.CC1(O)CCC1,82 ± 1
CO/C=C(\C)C=N>>COC1NC=C1C,48 ± 1
CO/C=C(\C)C=N>>COCC1(C)C=N1,76 ± 2
CO/C=C(\C)C=N>>C#N.C/C=C/OC,79 ± 1
CO/C=C(\C)C=N>>C#N.C/C=C\OC,100 ± 2
C=NSC(=C=C(C)Cl)OCBr>>C#N.C/C(Cl)=C\C(=S)OCBr,25 ± 1
C=NSC(=C=C(C)Cl)OCBr>>C=NSC#CC(C)Cl.O=CBr,50 ± 1
C=NSC(=C=C(C)Cl)OCBr>>C=NSC(=O)/C(CBr)=C(\C)Cl,60 ± 1